Computed reactant, transition state and product (gas phase, electronic energies; from a machine-learned potential, ±2 kJ/mol)

C/C=N\CC#N → C#N.C=CN=C (loss of hydrogen cyanide)

12
reactant, positions in Å
C 0.46 1.13 0.81
C -0.43 1.10 -0.39
N -0.65 0.13 -1.18
C 0.06 -1.13 -0.91
C -0.45 -1.79 0.30
N -0.85 -2.28 1.26
H 1.45 0.72 0.58
H 0.59 2.14 1.17
H 0.04 0.52 1.61
H -0.98 2.02 -0.63
H 1.13 -0.97 -0.78
H -0.09 -1.80 -1.75

12
transition state, 259 kJ/mol above the reactant
C 1.20 0.84 -0.31
C -0.03 1.08 -0.90
N -1.06 0.24 -0.88
C -0.87 -0.95 -0.26
C -0.40 -0.55 1.41
N -0.82 -1.00 2.41
H 1.89 1.66 -0.18
H 1.62 -0.16 -0.25
H 0.41 0.25 1.06
H -0.25 2.07 -1.27
H 0.03 -1.53 -0.48
H -1.75 -1.56 -0.15

12
product, 94 kJ/mol relative to the reactant
C 1.93 0.46 -0.98
C 0.71 0.87 -0.63
N -0.30 0.00 -0.15
C -0.59 -1.02 -0.84
C -1.87 0.17 2.61
N -2.47 0.13 3.60
H 2.67 1.18 -1.28
H 2.22 -0.58 -0.92
H -1.31 0.20 1.69
H 0.43 1.91 -0.61
H -0.13 -1.22 -1.81
H -1.32 -1.72 -0.46

Changing bonds at start, saddle and product (Å; atoms numbered as listed): C1–H9 1.09, 1.68, 4.20; C4–C5 1.47, 1.78, 3.87; C5–H9 2.70, 1.19, 1.08


CCC(CPN)C(O)=C=N → CC[C@@H]1CP(N)[C@]1(O)C=N

23
reactant, positions in Å
C -2.41 -0.64 -1.57
C -1.75 -0.88 -0.22
C -0.69 0.18 0.15
C 0.57 0.03 -0.70
P 1.57 1.57 -0.83
N 3.01 0.92 -1.44
C -0.39 0.12 1.62
O -1.40 0.50 2.50
C 0.79 -0.20 2.12
N 1.87 -0.59 2.55
H -3.16 -1.39 -1.77
H -2.89 0.34 -1.59
H -1.69 -0.66 -2.39
H -2.52 -0.88 0.55
H -1.27 -1.86 -0.20
H -1.14 1.16 -0.03
H 0.30 -0.23 -1.73
H 1.19 -0.80 -0.32
H 1.84 1.70 0.55
H 3.55 0.29 -0.86
H 3.61 1.57 -1.92
H -1.98 -0.26 2.65
H 2.54 0.16 2.71

23
transition state, 126 kJ/mol above the reactant
C -2.53 -0.44 -1.47
C -1.83 -0.64 -0.13
C -0.60 0.26 0.06
C 0.50 -0.07 -0.97
P 1.77 1.24 -0.96
N 3.11 0.32 -1.44
C -0.03 0.18 1.45
O -0.74 -0.43 2.45
C 1.22 0.63 1.79
N 1.90 0.90 2.85
H -3.45 -1.03 -1.51
H -2.81 0.61 -1.59
H -1.92 -0.73 -2.31
H -2.55 -0.43 0.66
H -1.53 -1.69 -0.03
H -0.94 1.29 -0.14
H 0.07 -0.14 -1.97
H 0.96 -1.03 -0.72
H 1.81 0.89 0.72
H 3.22 -0.61 -1.06
H 3.98 0.81 -1.49
H -1.38 -1.04 2.08
H 1.30 1.31 3.56

23
product, -108 kJ/mol relative to the reactant
C -2.44 -1.56 -0.89
C -1.44 -1.06 0.15
C -0.71 0.19 -0.31
C 0.30 0.08 -1.47
P 1.17 1.58 -0.82
N 2.81 1.23 -0.78
C 0.28 0.86 0.69
O -0.27 1.74 1.64
C 1.13 -0.14 1.41
N 1.48 -0.09 2.63
H -2.95 -2.45 -0.55
H -3.19 -0.79 -1.10
H -1.94 -1.80 -1.83
H -1.95 -0.85 1.09
H -0.71 -1.85 0.36
H -1.45 0.95 -0.57
H -0.10 0.14 -2.48
H 0.91 -0.82 -1.38
H 1.48 -0.98 0.81
H 3.17 0.43 -0.29
H 3.42 2.03 -0.70
H -0.51 2.55 1.18
H 1.06 0.74 3.05

Changing bonds at start, saddle and product (Å; atoms numbered as listed): P5–H19 1.42, 1.72, 3.05; P5–C7 3.46, 3.20, 1.89; C9–H19 2.68, 1.25, 1.09